Calculated reaction energies (gas phase, electronic energies; reactants and products apart; from a machine-learned potential)

reactant: C[C@]12C[C@H]1N=C[C@H]2P
product: CC1(P)C=CN=CC1
reaction energy: -8.2 ± 0.6 kcal/mol

reactant: C[C@]12C[C@H]1N=C[C@H]2P
product: CC1CC=NC=C1P
reaction energy: -9.3 ± 0.6 kcal/mol

reactant: C[C@]12C[C@H]1N=C[C@H]2P
product: CC1=C(P)CN=CC1
reaction energy: -10.5 ± 0.6 kcal/mol

reactant: C[C@]12C[C@H]1N=C[C@H]2P
product: C[C@]12C[C@H]1N[C@H]1P[C@H]12
reaction energy: +8.8 ± 0.6 kcal/mol

---

reactant: C/N=C(/C(=O)CO)C(C)O
product: CN[C@]1([C@@H](C)O)OCC1=O
reaction energy: +10.6 ± 0.7 kcal/mol

reactant: C/N=C(/C(=O)CO)C(C)O
product: C=N/C(=C/C)C(=O)CO.O
reaction energy: +13.2 ± 0.7 kcal/mol

reactant: C/N=C(/C(=O)CO)C(C)O
product: CC=O.CN=C=C(O)CO
reaction energy: +42.4 ± 0.7 kcal/mol

reactant: C/N=C(/C(=O)CO)C(C)O
product: C/N=C(\[C@H](C)O)[C@]1(O)CO1
reaction energy: +18.7 ± 0.7 kcal/mol

reactant: C/N=C(/C(=O)CO)C(C)O
product: C/N=C/C(=O)CO.CC=O
reaction energy: +14.8 ± 0.7 kcal/mol

reactant: C/N=C(/C(=O)CO)C(C)O
product: C/N=C(/C=O)C(C)O.C=O
reaction energy: +25.5 ± 0.7 kcal/mol

---

reactant: C/C(F)=C/SS.Cc1ncc[nH]1
product: CC(F)C=S=S.Cc1ncc[nH]1
reaction energy: +7.3 ± 0.8 kcal/mol

reactant: C/C(F)=C/SS.Cc1ncc[nH]1
product: C=C(F)[C@H](SS)[C@H]1CNC(C)=N1
reaction energy: -2.5 ± 0.8 kcal/mol

reactant: C/C(F)=C/SS.Cc1ncc[nH]1
product: CC1=N[C@H]([C@@](C)(F)CSS)C=N1
reaction energy: -14.6 ± 0.8 kcal/mol

reactant: C/C(F)=C/SS.Cc1ncc[nH]1
product: CC1=N[C@H]([C@@H](SS)[C@@H](C)F)C=N1
reaction energy: -10.2 ± 0.8 kcal/mol

---

reactant: C=NC(F)C#COC(C)C
product: C=CC.C=NC(F)C=C=O
reaction energy: -11.9 ± 0.7 kcal/mol

reactant: C=NC(F)C#COC(C)C
product: C#N.CC(C)OC=C=CF
reaction energy: -1.4 ± 0.7 kcal/mol

reactant: C=NC(F)C#COC(C)C
product: C=CC.C=NC(F)C#CO
reaction energy: +21.4 ± 0.7 kcal/mol

reactant: C=NC(F)C#COC(C)C
product: C=NC(F)C(=C=O)C(C)C
reaction energy: -38.8 ± 0.7 kcal/mol

reactant: C=NC(F)C#COC(C)C
product: CC(C)OC1=CC(F)=NC1
reaction energy: -56.1 ± 0.7 kcal/mol

---

reactant: C=C(N)C(C)(CN)CCS
product: C[C@]1(CN)CCS[C@@]1(C)N
reaction energy: -18.9 ± 0.7 kcal/mol

reactant: C=C(N)C(C)(CN)CCS
product: CC(=N)C(C)(CN)CCS
reaction energy: -4.0 ± 0.7 kcal/mol

reactant: C=C(N)C(C)(CN)CCS
product: [CH-]=C([NH3+])C(C)(CN)CCS
reaction energy: +62.8 ± 0.7 kcal/mol

---

reactant: C/C(=C/C=O)C(C)O
product: C/C(O)=C(C)\C=C/O
reaction energy: +3.0 ± 0.3 kcal/mol

reactant: C/C(=C/C=O)C(C)O
product: CC1=C[C@H](O)O[C@H]1C
reaction energy: -6.4 ± 0.3 kcal/mol

reactant: C/C(=C/C=O)C(C)O
product: C[C@]1(/C=C\O)C[C@H]1O
reaction energy: +17.9 ± 0.3 kcal/mol

reactant: C/C(=C/C=O)C(C)O
product: CC1(C)C=COC1O
reaction energy: -3.6 ± 0.3 kcal/mol

reactant: C/C(=C/C=O)C(C)O
product: CC(=C=CO)C(C)O
reaction energy: +24.4 ± 0.3 kcal/mol

reactant: C/C(=C/C=O)C(C)O
product: C=C/C(C)=C\C=O.O
reaction energy: +11.8 ± 0.3 kcal/mol

reactant: C/C(=C/C=O)C(C)O
product: C/C=C(\C)C=C=O.O
reaction energy: +12.3 ± 0.3 kcal/mol

reactant: C/C(=C/C=O)C(C)O
product: C/C=C(/C)C=C=O.O
reaction energy: +11.4 ± 0.3 kcal/mol

---

reactant: C=C(C)C(O)N=O
product: C=C(C)C=O.N=O
reaction energy: +17.7 ± 0.5 kcal/mol

reactant: C=C(C)C(O)N=O
product: C=C=C.O/C=N\O
reaction energy: +17.3 ± 0.5 kcal/mol

reactant: C=C(C)C(O)N=O
product: C#CC.O/C=N/O
reaction energy: +20.1 ± 0.5 kcal/mol

reactant: C=C(C)C(O)N=O
product: CC1CON=C1O
reaction energy: -27.5 ± 0.5 kcal/mol

reactant: C=C(C)C(O)N=O
product: CC1(C)OC1N=O
reaction energy: +10.5 ± 0.5 kcal/mol

---

reactant: CC(C)(N[SiH3])C1(S)NCCO1
product: CC(C)(N[SiH3])C1([S-])[NH2+]CCO1
reaction energy: +10.4 ± 0.8 kcal/mol

reactant: CC(C)(N[SiH3])C1(S)NCCO1
product: CC(C)N[SiH3].S=C1NCCO1
reaction energy: +2.2 ± 0.8 kcal/mol

reactant: CC(C)(N[SiH3])C1(S)NCCO1
product: C=COC(N)(S)C(C)(C)N[SiH3]
reaction energy: +8.8 ± 0.8 kcal/mol

reactant: CC(C)(N[SiH3])C1(S)NCCO1
product: CCNC1(S)O[SiH2]NC1(C)C
reaction energy: -38.3 ± 0.8 kcal/mol